[1,3] shift of a group, calculated reaction energy (electronic energies, gas phase; closed-shell steps only; ±0.6 kcal/mol)

(reaction energy; kcal/mol)
CC(=N)OC=O>>CC(=O)NC=O  -17
CC1O/C1=C\CBr>>C[C@H]1C(=O)[C@@H]1CBr  -5
COC(OCO)C(C)=C=S>>CO/C=C(\C)C(=S)OCO  -19
ClC1=N[C@H]2N[C@@H]12>>Cl[C@]12N=C[C@H]1N2  6
N=NCC(=S)C(=O)Br>>C=C(SN=N)C(=O)Br  0
O=C=C(F)C1(Cl)CCC1>>O=C(Cl)C(F)=C1CCC1  -21
C[C@H](S)CS[C@@]1(F)C=C(N)C1>>C[C@H](S)CSC1=C[C@](N)(F)C1  0
C/C=C(/C=N)OC=O>>CC(C=O)C(=O)C=N  1
COCSCN>>COC[NH2+]C[S-]  24
NC1=C(O)CCS1>>NC(=S)C1(O)CC1  7
COC#CC1(F)CC1>>COC(F)=C=C1CC1  1
C#C[C@](C)(O)[C@]1(Cl)C[SiH2]OS1>>CC(=C=CO)C1(Cl)C[SiH2]OS1  -3
OC/C=C(\Cl)C(O)F>>C=C[C@](O)(Cl)[C@H](O)F  -7
CCNC(=O)ONC>>CCOC(=N)ONC  22
FC1(F)CN=C1Cl>>FC1=C(Cl)N(F)C1  58